Easiest reactions found, calculated (electronic energies, gas phase; closed-shell steps only; ±1 kcal/mol)

reaction, reaction energy, barrier (kcal/mol)
CP(C)CO/C=C/c1ccc(F)cc1>>CP(C)[C@H]1O[C@@H]1/C=C1\C=CC(F)=CC1,35,102